[1,5] shift of a group, calculated reaction energy and barrier (gas phase, electronic energies; closed-shell steps only)

(reaction energy, barrier; kcal/mol)
BNC#C/C(C=C)=C(/Br)NS>>BNC(S)=C=C(C=C)C(=N)Br  -16.7 ± 0.8  41.5 ± 2.1
OC1=C2CC2=NC1(Cl)Br>>OC1(Cl)C(Br)=NC2=C1C2  -0.7 ± 0.6  25.6 ± 0.7
C=C=C(F)/N=C(/Cl)NO>>C=C(O)/C(F)=N\C(=N)Cl  -66.2 ± 0.6  42.9 ± 2.1
CCC1C=CC1=C=S>>CCC(=S)C1=CC=C1  22.1 ± 0.6  87.2 ± 2.1
CC1=NC(CN)=CC1N>>CC1(N)C=CC(CN)=N1  -4.5 ± 0.6  38.3 ± 0.6
CN=C=C(C(N)=S)C(C)C>>CS/C(N)=C(\C#N)C(C)C  -13.5 ± 0.7  54.6 ± 2.1
CC1(C#CN=S)C=NO1>>CC1=C=C=NS/C=N\O1  -19.4 ± 2.1  54.7 ± 2.1
CC1=NC(CN)=CC1N>>CC1=CC(N)C(CN)=N1  0.2 ± 0.6  61.0 ± 0.7
CCOC#CC(=N)O>>CCNC(O)=C=C=O  -29.2 ± 0.6  65.0 ± 0.6
CN=C=CC(=O)C(C)(C)F>>CO/C(=C\C#N)C(C)(C)F  -6.8 ± 0.7  62.5 ± 0.7
C=CCCC(=O)OC(=O)CS(C)=O>>C=CCCC(=O)O[S+](C)CC(=O)[O-]  21.8 ± 0.9  31.4 ± 0.9
CC1(C#CN=S)C=NO1>>CC1=C=C=NSO/N=C\1  -17.3 ± 2.1  39.6 ± 2.1